Computed reactions, easiest found (gas phase, electronic energies; products apart; closed-shell steps only; machine-learned potential, ±0.7 kcal/mol)

**O=C(CC1CC1)O/N=C/Cl**
1. N#CCl.O=C(O)CC1CC1; barrier 40 kcal/mol, ΔE = -27 kcal/mol
2. O=NC(Cl)C(=O)CC1CC1; barrier 67 kcal/mol, ΔE = 22 kcal/mol  ([1,3] shift of a group)
3. O/C(=C/C1CC1)O/N=C/Cl; barrier 74 kcal/mol, ΔE = 22 kcal/mol  ([1,3] hydrogen shift)
4. O=C=CC1CC1.O=NCCl; barrier 78 kcal/mol, ΔE = 47 kcal/mol

**CC(N)C(C)(C)N(C)O**
1. C=NC(C)(C)C(C)N.O; barrier 57 kcal/mol, ΔE = -22 kcal/mol  (loss of water)
2. CC(C)N(C)O.CC=N; barrier 103 kcal/mol, ΔE = 18 kcal/mol